[1,3] hydrogen shift, calculated reaction energy and barrier (gas phase, electronic energies; closed-shell steps only)

reaction energy, barrier in kJ/mol
C/C(CCN=O)=C(\N)S | C/C(CCN=O)=C(\[NH3+])[S-] | 80 ± 3 | 140 ± 3
C/C=C1\[C@H](C)[C@H](S)N1C | C/C=C1\C(C)C([S-])[NH+]1C | 79 ± 3 | 131 ± 3
CCB(C)CC(N)=C=O | CC/[B-](C)=C\C([NH3+])=C=O | 177 ± 3 | 225 ± 3
CC[C@H]1C[C@H]2C[C@@]12C(N)=O | CC[C@H]1C[C@H]2C[C@@]12C(=N)O | 48 ± 3 | 187 ± 3
C=C1NC=C=CS1 | CC1=NC=C=CS1 | -39 ± 2 | 230 ± 2
CCC(P)C(C)=C=CO | CCC(P)/C(C)=C\C=O | -95 ± 3 | 204 ± 3
C=C(N)C1(O)CCCS1 | CC(=N)C1(O)CCCS1 | -22 ± 3 | 268 ± 3
OC1=CCS[C]1 | [O-]C1=C=[S+]CC1 | 15 ± 2 | 291 ± 2
CC/C(=N\COC)C(N)S | CC/C(=N\COC)C([NH3+])[S-] | 65 ± 3 | 129 ± 3
O=C=C1O[C@]2(CO2)[C@@H]1S | [O+]#C[C@H]1O[C@]2(CO2)[C@@H]1[S-] | 102 ± 9 | 165 ± 3